Easiest reactions found, calculated (gas phase, no zero-point energy; reactants and products apart; ±0.6 kcal/mol)

{"reactant": "C#[N+][O-].O=C(F)C[SiH3]", "reactions_kcal_mol": [{"product": "C=C=O.F/C=N\\O[SiH3]", "barrier": 42.1, "reaction_energy": -9.2}]}

---

{"reactant": "C#[N+][O-].O=C(F)CS", "reactions_kcal_mol": [{"product": "O=C(F)CS/C=N\\O", "barrier": 17.7, "reaction_energy": -31.2, "type": "addition"}, {"product": "O=C(F)CS.[C-]#[N+]O", "barrier": 49.6, "reaction_energy": 14.7, "type": "hydrogen shift, carried by another molecule"}, {"product": "O/N=C\\F.O=C=CS", "barrier": 52.1, "reaction_energy": 7.5}]}